Isomers, calculated energies in kcal/mol (electronic energies, gas phase; best shapes found)

| isomer | energy |
|---|---|
| CO/C(C)=C/C(C)CC(C)=N | 0.0 |
| C=C(OC)C(C(C)=N)C(C)C | 0.1 ± 0.8 |
| C=C(OC)[C@@H]1[C@@H](C)C[C@]1(C)N | 7.4 ± 0.8 |

| isomer | energy |
|---|---|
| Clc1ccco1 | 0.0 |
| O=C=C/C=C/Cl | 14.1 ± 0.4 |
| ClC1C=C[C]O1 | 54.8 ± 0.4 |

| isomer | energy |
|---|---|
| CCC1=CC(C)(Cl)OC1 | 0.0 |
| CCC1(/C=C(\C)Cl)CO1 | 26.5 ± 0.6 |
| CCC(=C=C(C)Cl)CO | 29.0 ± 0.6 |
| CCC1=C(C(C)Cl)OC1 | 29.1 ± 0.6 |

| isomer | energy |
|---|---|
| C=CC1=C(CO)NCC1C | 0.0 |
| C/C=C1\C(=C/O)NCC1C | 3.8 ± 0.7 |
| C/C=C1/[C@@H](C)CN[C@]12CO2 | 14.3 ± 0.7 |
| C/C=C1\C(=C/O)[NH2+]C[C-]1C | 70.6 ± 0.7 |

| isomer | energy |
|---|---|
| C=C(S)C1C=CC(=O)O1 | 0.0 |
| O=C1C[C@@H]2CC(=S)[C@@H]2O1 | 5.8 ± 0.6 |
| O=C1C[C@@H]2C[C@]2(C=S)O1 | 8.0 ± 0.6 |
| O=C1CC2CC(S)=C2O1 | 22.5 ± 0.6 |
| O=CCC1CC(=S)C1=O | 23.0 ± 0.6 |
| OC1=C[C@@H]2CC(=S)[C@@H]2O1 | 27.0 ± 0.6 |
| [O-]C1=C[C@@H]2CC(=[SH+])[C@@H]2O1 | 62.6 ± 2.1 |

| isomer | energy |
|---|---|
| C=C(C)O[SiH2]Cl | 0.0 |
| CC(=O)C[SiH2]Cl | 10.5 ± 0.4 |
| C/C(O)=C\[SiH2]Cl | 19.0 ± 0.4 |
| C/C(O)=C/[SiH2]Cl | 19.1 ± 0.4 |
| C=C(O)C[SiH2]Cl | 22.8 ± 0.4 |